Lowest calculated barriers found (gas phase, no zero-point energy; products apart; closed-shell steps only)

Reactions of CC1(O)CONCO1

| product | reaction energy (kcal/mol) | barrier (kcal/mol) | kind |
|---|---|---|---|
| CC(=O)CONCO | +6.8 ± 0.6 | 49.9 ± 0.6 |  |
| C=NOCC(C)(O)O | +0.4 ± 0.6 | 59.3 ± 0.6 |  |
| CC(O)(CO)OC=N | -39.4 ± 0.6 | 60.2 ± 2.1 |  |
| CC1(O)C[NH+]([O-])CO1 | +11.2 ± 0.6 | 65.9 ± 2.1 | [1,2] shift of a group |
| C=C1CONCO1.O | +22.1 ± 0.6 | 76.2 ± 0.6 | loss of water |